Calculated relative energies of isomers, kcal/mol (gas phase, no zero-point energy; best shapes found; ±0.5 kcal/mol)

isomer,energy
C=CCNC(N)=O,0.0
CC1CN=C(N)O1,1.4
CC1CNC(=N)O1,3.6
CC(=O)CNC=N,8.8
C=CCNC(=N)O,15.8
CC(O)CNC#N,17.5
CC(O)CN=C=N,21.2
C=NC(=N)OCC,25.6

isomer,energy
O=CCC(O)(O)CCO,0.0
OCC[C@]1(O)C[C@@H](O)O1,10.5
O/C=C/C(O)(O)CCO,10.6

isomer,energy
OC1C=CSC1,0.0
OC1C=CCS1,0.2
C/C(O)=C\C=S,5.5
CS/C=C\C=O,8.0
C=C(O)CC=S,15.2
C=CS/C=C\O,16.1
O[C@H]1C[C@H]1C=S,23.8

isomer,energy
CCS[SiH2]C(C)C(C)=O,0.0
CCS/C(C)=C(/C)O[SiH3],11.7
CCSC(C)([SiH3])C(C)=O,23.8
C=C(O)C(C)([SiH3])SCC,35.2